Computed reactions, easiest found (electronic energies, gas phase; relative to separate molecules; closed-shell steps only; ±0.8 kcal/mol)

reaction, barrier, reaction energy (kcal/mol)
C=C/C=C/OC.CC(C)(C)CCl>>CO/C=C/CCC(Cl)C(C)(C)C,90.9,-17.6
C=C/C=C/OC.CC(C)(C)CCl>>C=CC([CH-][OH+]C)CC(C)(C)CCl,102.2,70.7